Calculated reaction energies (gas phase, electronic energies; products apart; machine-learned potential, ±3 kJ/mol)

# C=N[C@H](C)OC[C@H](C)S

| product | reaction energy (kJ/mol) |
|---|---|
| C[C@H]1NCS[C@@H](C)CO1 | -66 |
| C/C=N\C.CC(S)C=O | 36 |
| C=C(C)S.C=NC(C)O | 56 |
| C=NC(C)O/C=C/C.S | 80 |
| C=CCOC(C)N=C.S | 96 |
| C.C=NC(C)OCC=S | 94 |